Ring closure (ring of 5), calculated (electronic energies, gas phase; closed-shell steps only; machine-learned potential)

reaction energy, barrier in kJ/mol
- C=C/N=N\C#CCl → Cl[C]C1=NN=CC1: +7 ± 9, 115 ± 3
- C=CCC([O-])(C=C)C=C → C=CC1(C=C)C[CH-]CO1: +109 ± 2, 114 ± 2
- C/C=N/C(=C=C=C=S)C(C)N → C[C@@H]1[N-]C([C@@H](C)N)=C=C1C#[S+]: +82 ± 9, 162 ± 9
- N#C[CH-]c1ccc(F)cc1 → N#CC1[C-]2C=CC1(F)C=C2: +337 ± 3, 412 ± 3
- N#C[CH-]c1ccccc1 → N#CC1[C-]2C=CC1C=C2: +359 ± 3, 425 ± 3
- N#C[CH-]c1ccc(N)cc1 → N#CC1[C-]2C=CC1(N)C=C2: +338 ± 3, 411 ± 4